[1,5] shift of a group, calculated (gas phase, no zero-point energy; closed-shell steps only; from a machine-learned potential)

(barrier; kJ/mol)
NC1=C(C#CF)C1Cl>>NC1=CC1=C=C(F)Cl  129 ± 2
CC(=O)O/C=C\C=[NH2+]>>CC(=O)[NH2+]/C=C\C=O  134 ± 2
O=C=C1C/C1=N/SO>>O=C(O)C1=C(N=S)C1  137 ± 3
CC(=O)C=C1CC1>>C=C1C=C(C)OC1  148 ± 1
C=CC1(O)C=CC=C1C>>C=CC1=C(C)C=CC1O  207 ± 2
CC(=O)ONC[N+](=O)[O-]>>CC(=O)O[N+](=O)CN[O-]  225 ± 3
C=C/C=C(/C)COC>>C=C(C)/C=C\COC  237 ± 2
C=C1CNC(O)=N1>>N=C(O)N=C1CC1  260 ± 2
C=C/C=N\[C@@H]1CO[C@H](C)C1>>CC1CC/C=C\N=C\CO1  261 ± 3
O=c1cno[nH]1>>O=N/C=C1\NO1  295 ± 2
C=C/C=N\[C@@H]1CO[C@H](C)C1>>CC1C/C=N\C=C\CCO1  327 ± 9
CC1=C(OC=O)CC(N)=C=C1>>CC1=CC#CCC1(N)OC=O  353 ± 3